Computed reactions, easiest found (electronic energies, gas phase; products apart; machine-learned potential)

**CSPC#C/C(C)=C\N**
  CSPC=C=C(C)C=N   barrier 188 ± 3 kJ/mol, reaction energy 21 ± 3 kJ/mol
**C=COCC(=C)CC#N**
  C=C(CC#N)CCC=O   barrier 137 ± 3 kJ/mol, reaction energy -71 ± 3 kJ/mol
  N#CCC1=COCCC1   barrier 300 ± 3 kJ/mol, reaction energy -93 ± 3 kJ/mol
  C#C.C=C(CO)CC#N   barrier 352 ± 3 kJ/mol, reaction energy 142 ± 3 kJ/mol
  C#CCOC=C.C=C=N   barrier 362 ± 3 kJ/mol, reaction energy 277 ± 3 kJ/mol
**CSC(C)(C)C(S)C=O**
  C=C(C)SC.O/C=C\S   barrier 226 ± 3 kJ/mol, reaction energy 110 ± 3 kJ/mol
  CSC(C=O)C(C)(C)S   barrier 245 ± 3 kJ/mol, reaction energy -3 ± 3 kJ/mol
  CSC(C)(C)C=S.[C-]#[O+].[H][H]   barrier 266 ± 3 kJ/mol, reaction energy 133 ± 3 kJ/mol
  CC(C)=C(S)C=O.CS   barrier 279 ± 3 kJ/mol, reaction energy 67 ± 3 kJ/mol
  CSC(C)(C)/C(S)=C\O   barrier 297 ± 3 kJ/mol, reaction energy 29 ± 3 kJ/mol
  C=O.CSC(C)(C)C=S   barrier 306 ± 9 kJ/mol, reaction energy 111 ± 3 kJ/mol
  CSC(C)C.O=CC=S   barrier 327 ± 3 kJ/mol, reaction energy 107 ± 3 kJ/mol
  CC1(C)SC[C@H](O)[C@H]1S   barrier 329 ± 3 kJ/mol, reaction energy -48 ± 3 kJ/mol